Loss of hydrogen, calculated barrier and reaction energy (gas phase, electronic energies; products apart; closed-shell steps only; from a machine-learned potential)

barrier, reaction energy in eV
C1=NCCN1 → C1=NC=NC1.[H][H]: 3.09 ± 0.02, 1.26 ± 0.02
CC[Si](O)(CO)OC → CC[Si](O)(C=O)OC.[H][H]: 4.02 ± 0.02, 1.27 ± 0.02
NC(=O)CO → NC(=O)C=O.[H][H]: 4.08 ± 0.02, 1.22 ± 0.02
C=N[Si@H]1N=CS[C@H]1Br → [C-]#[N+][Si@H]1N=CS[C@H]1Br.[H][H]: 3.83 ± 0.03, 1.02 ± 0.02
NCN(N)C(O)F → N=CN(N)C(O)F.[H][H]: 4.24 ± 0.02, 0.87 ± 0.02
CC(C)CC(N)(N)F → C[C@H]1CN[C@@](N)(F)C1.[H][H]: 5.65 ± 0.02, 1.11 ± 0.02
CN1CBCC1 → C1C[N+]23C[B-]12C3.[H][H]: 2.74 ± 0.02, 1.96 ± 0.02
N[C@H]1CC[C@@H](O)N1 → NC1CCC(=O)N1.[H][H]: 3.38 ± 0.02, 0.33 ± 0.02
NC(=O)CCCO → NC(=O)CCC=O.[H][H]: 4.07 ± 0.02, 1.07 ± 0.02
[BH3-]CC#[O+] → BC=C=O.[H][H]: 1.02 ± 0.01, -0.08 ± 0.01
C[C@H]1CCC(O)(O)[C@H]1O → CC1CCC(O)(O)C1=O.[H][H]: 3.75 ± 0.02, 0.98 ± 0.02
C/C=C(/C)C(O)O → C/C=C(/C)C(=O)O.[H][H]: 3.51 ± 0.01, 0.25 ± 0.01